O=C=CCC=O with 8 partners: lowest calculated barriers found (gas phase, electronic energies; relative to separate molecules; machine-learned potential)

| partner | products | barrier (kcal/mol) | reaction energy (kcal/mol) |
|---|---|---|---|
| hydroxylamine | O=C1CCC(NO)O1 | 6.7 ± 0.6 | -46.7 ± 0.6 |
| dimethylborane | CB(C)O/C=C\CC=O | 9.5 ± 0.6 | -56.5 ± 0.6 |
| ammonia | [NH3+]C1CC=C([O-])O1 | 12.6 ± 0.5 | +10.6 ± 0.5 |
| vinyl alcohol | O=C=CCC(O)CC=O | 15.0 ± 0.4 | -23.3 ± 0.4 |
| hydrogen chloride | O=CCCC(=O)Cl | 17.6 ± 0.5 | -29.4 ± 0.5 |
| hydrazine | NNC(O)CC=C=O | 25.5 ± 0.6 | -17.0 ± 0.6 |
| imidazole | O=CC[C@H]1C(=O)[C@@H]2N=C[C@H]1N2 | 36.8 ± 0.8 | -8.4 ± 0.8 |
| pyridine | O=CC[C@H]1C(=O)[C@H]2C=C[C@@H]1N=C2 | 37.7 ± 0.9 | -10.8 ± 0.9 |